Easiest reactions found, calculated (electronic energies, gas phase; products apart; closed-shell steps only; from a machine-learned potential)

{
  "reactant": "NCCC1(C=O)NN1",
  "reactions_kj_mol": [
    {
      "product": "N=[NH+]/C(=C/[O-])CCN",
      "reaction_energy": -6,
      "barrier": 158,
      "error": 2,
      "type": "ring opening"
    },
    {
      "product": "NCC[C-]1N[NH+]1C=O",
      "reaction_energy": 237,
      "barrier": 254,
      "error": 2,
      "type": "[1,2] shift of a group"
    },
    {
      "product": "NCC[C@@]12NN1[C@@H]2O",
      "reaction_energy": 107,
      "barrier": 266,
      "error": 9
    }
  ]
}

{
  "reactant": "C/C=C/CB(C)CC",
  "reactions_kj_mol": [
    {
      "product": "C=C=CC.CBCC",
      "reaction_energy": 190,
      "barrier": 194,
      "error": 2
    },
    {
      "product": "CC[C@@H]1CB(C)[C@@H]1C",
      "reaction_energy": 29,
      "barrier": 230,
      "error": 2
    }
  ]
}

{
  "reactant": "C[C@@H]1C[C@]1(C)[C@H](Cl)C=O",
  "reactions_kj_mol": [
    {
      "product": "CC/C=C(/C)C(Cl)C=O",
      "reaction_energy": -18,
      "barrier": 285,
      "error": 9
    }
  ]
}

{
  "reactant": "CC(=O)C/C(CP(C)C)=N\\O",
  "reactions_kj_mol": [
    {
      "product": "CP(C)CC1=NOC(C)(O)C1",
      "reaction_energy": -29,
      "barrier": 153,
      "error": 3
    },
    {
      "product": "CC(=O)C/C(CP(C)C)=[NH+]\\[O-]",
      "reaction_energy": 40,
      "barrier": 227,
      "error": 3,
      "type": "[1,2] hydrogen shift"
    },
    {
      "product": "CC(=O)C1N=C1CP(C)C.O",
      "reaction_energy": 28,
      "barrier": 267,
      "error": 9,
      "type": "loss of water"
    }
  ]
}

{
  "reactant": "CCCC(O)OCN",
  "reactions_kj_mol": [
    {
      "product": "CCCC=O.NCO",
      "reaction_energy": 57,
      "barrier": 193,
      "error": 2
    },
    {
      "product": "C=N.CCCC(O)O",
      "reaction_energy": 76,
      "barrier": 256,
      "error": 2
    },
    {
      "product": "CC/C=C\\OCN.O",
      "reaction_energy": 81,
      "barrier": 294,
      "error": 2,
      "type": "loss of water"
    }
  ]
}

{
  "reactant": "NCC/C(=N\\O)OC(F)(F)F",
  "reactions_kj_mol": [
    {
      "product": "C=C(NO)OC(F)(F)F.C=N",
      "reaction_energy": 156,
      "barrier": 222,
      "error": 3
    },
    {
      "product": "C=C/C(=N\\O)OC(F)(F)F.N",
      "reaction_energy": 60,
      "barrier": 236,
      "error": 3,
      "type": "loss of ammonia"
    },
    {
      "product": "NCC/C(=[NH+]\\[O-])OC(F)(F)F",
      "reaction_energy": 63,
      "barrier": 243,
      "error": 3,
      "type": "[1,2] hydrogen shift"
    },
    {
      "product": "C=C(N=O)OC(F)(F)F.CN",
      "reaction_energy": 184,
      "barrier": 281,
      "error": 3,
      "type": "loss of methylamine"
    },
    {
      "product": "NCCC(N=O)OC(F)(F)F",
      "reaction_energy": 73,
      "barrier": 354,
      "error": 3,
      "type": "[1,3] hydrogen shift"
    }
  ]
}